Computed reactions, easiest found (electronic energies, gas phase; relative to separate molecules; from a machine-learned potential, ±0.7 kcal/mol)

reactant: CC1NO1.O=C1[C@H]2[C@@H](F)N12
product: CC1O[NH+]1C1C([O-])=NC1F
barrier: 2 kcal/mol
reaction energy: -21 kcal/mol